Computed barriers and reaction energies (gas phase, electronic energies; products apart)

CC[C:1](SCCl)([Cl:2])[NH:3]C → CC/[C:1](SCCl)=[N:3]/C.[ClH:2] (loss of hydrogen chloride): broken C1–Cl2, N3–H4; formed Cl2–H4; barrier 80 ± 3 kJ/mol   energy change 47 ± 3 kJ/mol

CN[C:2](SCCl)([CH2:1]C)[Cl:3] → CN/[C:2](SCCl)=[CH:1]\C.[ClH:3] (loss of hydrogen chloride): broken C1–H4, C2–Cl3; formed Cl3–H4; barrier 115 ± 3 kJ/mol   energy change 71 ± 3 kJ/mol

CC[C:1](NC)([Cl:2])[S:3][CH2:4]Cl → CC[C:1](NC)([S:3][Cl:2])[CH2:4]Cl (rearrangement): broken C1–Cl2, S3–C4; formed C1–C4, Cl2–S3; barrier 172 ± 3 kJ/mol   energy change 14 ± 3 kJ/mol

C[CH2:1][C:2](Cl)(SCCl)[NH:3]C → C/[CH:1]=[C:2](/Cl)SCCl.C[NH2:3] (loss of methylamine): broken C1–H4, C2–N3; formed N3–H4; barrier 333 ± 3 kJ/mol   energy change 96 ± 3 kJ/mol

CCS/[CH:1]=C(/C)[N:2](C)[CH2:3][NH2:4] → CCS[CH2:1]/C(C)=[N:2]/C.[CH2:3]=[NH:4] (fragmentation): broken N2–C3, N4–H5; formed C1–H5; barrier 182 ± 3 kJ/mol   energy change 58 ± 3 kJ/mol

CCS/C=C(/C)[N:1](C)[CH2:2][NH2:3] → CCS/C=C(/C)[NH:1]C.[CH2:2]=[NH:3] (fragmentation): broken N1–C2, N3–H4; formed N1–H4; barrier 241 ± 3 kJ/mol   energy change 59 ± 3 kJ/mol

CC(C1=C([NH2:2])NOC1Cl)=[O:1] → C/C(=C1/C(=[NH:2])NOC1Cl)[OH:1] ([1,5] hydrogen shift): broken N2–H3; formed O1–H3; barrier 43 ± 3 kJ/mol   energy change 23 ± 3 kJ/mol

CC(=O)C1=C(N)[NH:1]O[CH:2]1[Cl:3] → CC(=O)c1c(N)[n:1]o[cH:2]1.[ClH:3] (loss of hydrogen chloride): broken N1–H4, C2–Cl3; formed Cl3–H4; barrier 99 ± 3 kJ/mol   energy change -26 ± 3 kJ/mol

CC(=O)[C:1]1=C(N)[NH:2][O:3][CH:4]1[Cl:5] → CC(=O)[C:1](C(N)=[NH:2])([CH:4]=[O:3])[Cl:5] (rearrangement): broken N2–O3, C4–Cl5; formed C1–Cl5; barrier 191 ± 9 kJ/mol   energy change -101 ± 3 kJ/mol

CC(=O)[C:1]1=C(N)[NH:2][O:3][CH:4]1Cl → CC(=O)[CH:1](C(N)=[NH:2])[C:4](Cl)=[O:3] (rearrangement): broken N2–O3, C4–H5; formed C1–H5; barrier 206 ± 9 kJ/mol   energy change -147 ± 3 kJ/mol

C(/N=C\[NH2:1])=[O:2] → C(/N=C\[OH:2])=[NH:1] ([1,5] hydrogen shift): broken N1–H3; formed O2–H3; barrier 40 ± 1 kJ/mol   energy change 30 ± 1 kJ/mol

N/C=[N:1]\[CH:2]=O → NC=[NH:1].[O+]#[C-:2] (loss of carbon monoxide): broken N1–C2, C2–H3; formed N1–H3; barrier 354 ± 2 kJ/mol   energy change 36 ± 2 kJ/mol

C/C=C(C)/N=[C:1]1/[CH2:2][CH2:3][O:4]1 → C/C=C(\C)N=[C:1]=[CH2:2].[CH2:3]=[O:4] (retro-[2+2] cycloaddition): broken C1–O4, C2–C3; barrier 213 ± 3 kJ/mol   energy change 119 ± 3 kJ/mol

C/C=C(C)/N=[C:1]1/[CH2:2][CH2:3][O:4]1 → C/C=C(\C)N=[C:1]=[O:4].[CH2:2]=[CH2:3] (retro-[2+2] cycloaddition): broken C1–C2, C3–O4; barrier 232 ± 3 kJ/mol   energy change -20 ± 3 kJ/mol

C/C=C(C)/[N:1]=C1\OC[CH2:2]1 → C/C=C(\C)[NH:1]C1=[CH:2]CO1 ([1,3] hydrogen shift): broken C2–H3; formed N1–H3; barrier 355 ± 3 kJ/mol   energy change 62 ± 3 kJ/mol

CS[C@@H:1](C)[C@@H:2](ON)[Br:3] → CS/[C:1](C)=[CH:2]\ON.[BrH:3] (loss of hydrogen bromide): broken C1–H4, C2–Br3; formed Br3–H4; barrier 139 ± 3 kJ/mol   energy change 88 ± 2 kJ/mol